Easiest reactions found, calculated (gas phase, no zero-point energy; products apart; closed-shell steps only; from a machine-learned potential)

reaction, barrier, reaction energy (eV)
CC(=O)C(CF)[SiH](C)C -> C=CC(C)=O.C[SiH](C)F | 1.40 ± 0.03 | -0.93 ± 0.03
CC(=O)C(CF)[SiH](C)C -> C/C(O)=C(\CF)[SiH](C)C | 2.61 ± 0.03 | 0.52 ± 0.03
CC(=O)C(CF)[SiH](C)C -> CC=O.C[Si](C)=CCF | 2.76 ± 0.03 | 2.18 ± 0.03
CC(=O)C(CF)[SiH](C)C -> C=C(O)C(CF)[SiH](C)C | 2.99 ± 0.03 | 0.57 ± 0.03
CC(=O)C(CF)[SiH](C)C -> CC(=O)C(F)C[SiH](C)C | 3.20 ± 0.03 | 0.05 ± 0.03
CCS/C=C(/C)C(O)P -> C=C.C[C@@H](C=S)[C@H](O)P | 2.23 ± 0.03 | 1.25 ± 0.03
CCS/C=C(/C)C(O)P -> CCS/C=C(/C)C=O.P | 2.25 ± 0.03 | 0.44 ± 0.03
CCS/C=C(/C)C(O)P -> CCS/C=C(/C)C=P.O | 2.27 ± 0.03 | 0.21 ± 0.03
CCS/C=C(/C)C(O)P -> CCSC[C@@]1(C)P[C@H]1O | 2.62 ± 0.09 | -0.04 ± 0.03
CCS/C=C(/C)C(O)P -> C/C(C=S)=C(/O)P.CC | 2.93 ± 0.03 | 0.36 ± 0.03
CCS/C=C(/C)C(O)P -> CCSCC(C)(P)C=O | 2.95 ± 0.03 | -0.31 ± 0.03
CCS/C=C(/C)C(O)P -> C/C=C\SCC.O=CP | 3.17 ± 0.09 | 0.77 ± 0.03
C=C([SiH3])C(C)(C)N -> C=C1[SiH2]NC1(C)C.[H][H] | 2.75 ± 0.02 | 0.72 ± 0.02
C=C([SiH3])C(C)(C)N -> CC(C)(N)C1C[SiH2]1 | 3.20 ± 0.09 | 0.38 ± 0.02
C=C([SiH3])C(C)(C)N -> C=C[SiH3].CC(C)=N | 3.27 ± 0.02 | 0.77 ± 0.02
C=C([SiH3])C(C)(C)N -> CC1(C)NC1(C)[SiH3] | 3.31 ± 0.02 | 0.49 ± 0.02
C[N+]1(CC=C=N)[BH2-]S1 -> C=CC#N.CN1[BH2-][SH+]1 | 1.67 ± 0.03 | 0.56 ± 0.02
C[N+]1(CC=C=N)[BH2-]S1 -> C[N+]12CC(C=N)[BH-]1S2 | 2.18 ± 0.02 | -0.64 ± 0.02
C[N+]1(CC=C=N)[BH2-]S1 -> C=CC=N.C=[N+]1[BH2-]S1 | 2.76 ± 0.02 | 0.69 ± 0.03